Calculated reactions, lowest barriers found (electronic energies, gas phase; reactants and products apart; closed-shell steps only; from a machine-learned potential)

reaction, barrier, reaction energy (kcal/mol)
C/N=C/NC(C)=O.C=P>>CPN(C)/C=N/C(C)=O,7.1 ± 0.6,-30.6 ± 0.6
C/N=C/NC(C)=O.C=P>>C=NC(NC(C)=O)PC,30.0 ± 0.7,-18.7 ± 0.6
C/N=C/NC(C)=O.C=P>>C/N=C/N(PC)C(C)=O,44.8 ± 0.6,-30.6 ± 0.6
C/N=C/NC(C)=O.C=P>>C/N=C/N(CP)C(C)=O,47.8 ± 0.6,-18.1 ± 0.6
CCNC(=N)N.CSCC(N)F>>CCNC(N)(N)NC(F)CSC,42.1 ± 0.9,0.1 ± 0.8
CN1BCC=C(Cl)S1>>CN1[BH-]=CC=C(Cl)[SH+]1,42.0 ± 0.6,39.8 ± 0.6
CN1BCC=C(Cl)S1>>B=NC.C=CC(=S)Cl,46.3 ± 0.6,31.4 ± 0.6
CN1BCC=C(Cl)S1>>CNB1CC=C(Cl)S1,70.2 ± 2.1,-37.7 ± 0.6
C#N.C=NCc1ccccc1>>N=CC/N=C/c1ccccc1,33.0 ± 0.8,-16.6 ± 0.8
C#N.C=NCc1ccccc1>>C=NC/N=C/c1ccccc1,35.3 ± 0.8,-9.7 ± 0.8
C#N.C=NCc1ccccc1>>C=NC[C@@]12C=C[C@@H](C=C1)C=N2,43.0 ± 0.8,21.3 ± 0.8
C#N.C=NCc1ccccc1>>C=N/C=C1/C=CC=CC1C=N,44.8 ± 0.8,14.9 ± 0.8
C#N.C=NCc1ccccc1>>C=NCC1=C[C@H]2C=C[C@@H]1N=C2,45.9 ± 0.8,22.1 ± 0.8
C=C1[SiH2]C1(C)C(N)=O>>C=C([SiH2]N)C(C)=C=O,18.9 ± 0.6,-23.1 ± 0.6
C=C1[SiH2]C1(C)C(N)=O>>C=C1[SiH-]C1(C)C(=[NH2+])O,33.3 ± 0.6,22.1 ± 0.6
C=C1[SiH2]C1(C)C(N)=O>>C=C1[SiH2]C1(C)C(=N)O,45.8 ± 0.6,12.3 ± 0.6
C=C1[SiH2]C1(C)C(N)=O>>C#CC(C)([SiH3])C(N)=O,54.0 ± 0.6,-2.1 ± 0.6
C=C1[SiH2]C1(C)C(N)=O>>CC1=C(C)[SiH2]1.N=C=O,58.0 ± 0.6,10.1 ± 0.6
C/N=C/COC.C=CO>>CNC(CC=O)COC,13.8 ± 0.6,-26.8 ± 0.6
C/N=C/COC.C=CO>>C=N[C@H](COC)[C@H](C)O,31.5 ± 0.6,-24.6 ± 0.6
C/N=C/COC.C=CO>>C=NC(CCO)COC,35.2 ± 0.6,-22.1 ± 0.6
C/N=C/COC.C=CO>>C/N=C/CCC(O)OC,77.0 ± 2.1,-32.1 ± 0.6
CC(C)(C)C/N=C\CF>>C=C(C)C.C=NCCF,59.5 ± 0.7,23.0 ± 0.6
CC(C)(C)C/N=C\CF>>C=C/N=C/C(C)(C)C.F,71.2 ± 0.7,4.3 ± 0.6
C=COC.C=NCc1ccco1>>COC(C)C/N=C/c1ccco1,33.5 ± 0.8,-29.5 ± 0.8
C=COC.C=NCc1ccco1>>C=NCC1(/C=C\OC)C=CCO1,53.0 ± 0.9,-1.9 ± 0.9